Calculated barriers (gas phase, electronic energies; ±0.7 kcal/mol)

CCCCSC(S)CCC
- CCCC=S.CCCCS: Ea = 39.4 kcal/mol